Calculated reactions, lowest barriers found (electronic energies, gas phase; reactants and products apart; closed-shell steps only)

ClCCC1(Cl)CC1
* C=CC1(Cl)CC1.Cl, Ea = 61.1 ± 0.5 kcal/mol, ΔE 19.0 ± 0.5 kcal/mol  (loss of hydrogen chloride)
* C=C(CCl)CCCl, Ea = 62.0 ± 2.1 kcal/mol, ΔE -7.0 ± 0.5 kcal/mol
* C/C=C(/Cl)CCCl, Ea = 67.3 ± 0.5 kcal/mol, ΔE -8.4 ± 0.5 kcal/mol
* Cl.ClCC=C1CC1, Ea = 69.0 ± 0.5 kcal/mol, ΔE 28.7 ± 0.5 kcal/mol  (loss of hydrogen chloride)
* C=CC(Cl)CCCl, Ea = 70.3 ± 0.5 kcal/mol, ΔE -6.7 ± 0.5 kcal/mol
* Cl.ClCCC1=CC1, Ea = 70.5 ± 0.5 kcal/mol, ΔE 42.7 ± 0.5 kcal/mol  (loss of hydrogen chloride)
* CC/C(Cl)=C/CCl, Ea = 74.8 ± 2.1 kcal/mol, ΔE -8.2 ± 0.5 kcal/mol


C=CN(O)S.O=NC(=S)N1N2ON21
* O=N/C(=N/N1NO1)SC/C=[N+](/[O-])S, Ea = -2.5 ± 0.9 kcal/mol, ΔE -49.6 ± 0.9 kcal/mol
* C=CN(O)SS/C(=N/O)N1N2ON21, Ea = 25.9 ± 0.9 kcal/mol, ΔE -47.2 ± 0.9 kcal/mol  (addition)


CCC(=S)C(C)CCN
* C=CC(C)C(=S)CC.N, Ea = 77.2 ± 0.6 kcal/mol, ΔE 16.0 ± 0.6 kcal/mol  (loss of ammonia)
* CC=C=S.CCCCN, Ea = 86.9 ± 2.1 kcal/mol, ΔE 30.3 ± 0.6 kcal/mol